Dissociation, calculated reaction energy and barrier (gas phase, electronic energies; products in contact)

(reaction energy, barrier; eV)
OC[N+]#CF → C=[OH+].N#CF: -0.21 ± 0.02, 0.29 ± 0.02
C=C=C(N)C(Br)/N=C\N → C=C=C(N)/C=N\C=[NH2+].[Br-]: 0.27 ± 0.03, 0.56 ± 0.03
NCC(N)Br → NCC=[NH2+].[Br-]: 0.64 ± 0.02, 0.83 ± 0.02
NC(Br)CCCl → [Br-].[NH2+]=CCCCl: 0.47 ± 0.02, 0.97 ± 0.02
CC(=O)CC(Br)NC(C)=O → CC(=O)C/C=[NH+]/C(C)=O.[Br-]: 0.84 ± 0.03, 1.20 ± 0.03
CC(=O)NC(Br)C[Si](C)(C)C → CC(=O)/[NH+]=C/C[Si](C)(C)C.[Br-]: 0.38 ± 0.04, 1.23 ± 0.03
CC(=O)NC(C)Br → C/C=[NH+]/C(C)=O.[Br-]: 0.75 ± 0.02, 1.28 ± 0.02
O=CC(Br)=C=C=S → O=CC#CC#[S+].[Br-]: 2.28 ± 0.09, 2.36 ± 0.09